Calculated relative energies of isomers, kcal/mol (gas phase, electronic energies; best shapes found; ±0.6 kcal/mol)

CC[C@@]1(N)CCP(O)C[C@@H]1C < CCC(=N)C(C)CP(O)CC < C/C=C(\N)C(C)CP(O)CC < C=C[C@](N)(CC)[C@@H](C)CPO
0.0, 14.0, 16.0, 31.0

CN/C=C1/OCC1N < CNC#CC(N)CO < CN=C=[C-]C([NH3+])CO
0.0, 4.7, 42.8

FC1C=C([SiH3])CC1 < C/C=C([SiH3])\C=C\F < C=C(F)CC(=C)[SiH3]
0.0, 17.1, 18.6

C=C1C=CCC1(N)NC < CN[C@@]1(N)CC[C@@H]2C=C21 < CN[C@@]1([NH3+])[CH-]C[C@@H]2C=C21
0.0, 50.6, 118.5